Calculated reaction path (electronic energies, gas phase; ±3 kJ/mol)

NCC#CCCN=C=NN → NCC1=C2CCN=C2[N-][NH2+]1

Start (Å)
N -2.240 0.976 -1.107
C -2.077 0.941 0.354
C -1.157 -0.134 0.719
C -0.403 -1.046 0.957
C 0.605 -2.084 1.156
C 2.013 -1.545 0.883
N 2.087 -1.035 -0.483
C 1.893 0.161 -0.692
N 1.873 1.347 -0.997
N 0.674 2.082 -1.129
H -2.913 1.692 -1.354
H -2.618 0.094 -1.426
H -1.650 1.893 0.665
H -3.019 0.805 0.893
H 0.560 -2.469 2.176
H 0.403 -2.914 0.478
H 2.258 -0.771 1.613
H 2.729 -2.358 0.978
H 0.862 2.789 -1.826
H -0.095 1.498 -1.451

Saddle point (Å), 89 kJ/mol above the start
N -2.471 1.106 -1.187
C -2.014 1.068 0.206
C -0.724 0.375 0.320
C 0.158 -0.447 0.613
C 0.663 -1.705 1.202
C 2.183 -1.795 0.936
N 2.480 -1.076 -0.293
C 1.780 -0.040 -0.412
N 1.702 1.142 -0.884
N 0.431 1.580 -1.152
H -3.331 1.635 -1.246
H -2.687 0.166 -1.496
H -1.906 2.095 0.552
H -2.720 0.570 0.881
H 0.434 -1.763 2.265
H 0.155 -2.536 0.708
H 2.730 -1.344 1.767
H 2.507 -2.829 0.843
H 0.434 2.584 -1.271
H -0.020 1.139 -1.945

Product (Å), -71 kJ/mol from the start
N -2.513 0.964 -1.269
C -1.885 0.904 0.056
C -0.439 0.611 -0.110
C 0.438 -0.273 0.348
C 0.604 -1.425 1.270
C 2.122 -1.757 1.060
N 2.676 -0.854 0.051
C 1.735 -0.042 -0.314
N 1.700 0.978 -1.203
N 0.314 1.438 -1.095
H -3.441 1.358 -1.207
H -2.612 0.031 -1.649
H -2.023 1.880 0.526
H -2.314 0.158 0.730
H 0.375 -1.162 2.302
H -0.038 -2.260 0.990
H 2.671 -1.646 1.998
H 2.248 -2.793 0.740
H 0.316 2.420 -0.818
H -0.150 1.391 -2.002

Bond lengths, start to saddle to product (Å; atoms in order): C3-N10 3.42, 2.23, 1.49; C4-C8 3.07, 1.96, 1.47


C=CC(C)=C=C(C)CCl → CC1=CC/C1=C(\C)CCl (ring closure (ring of 4))

Start (Å)
C 0.594 0.381 -2.689
C 1.399 0.734 -1.684
C 1.042 0.719 -0.252
C 1.914 1.524 0.676
C 0.018 0.028 0.200
C -0.983 -0.693 0.643
C -2.391 -0.176 0.751
C -0.737 -2.111 1.059
Cl -1.026 -2.331 2.822
H -0.423 0.057 -2.505
H 0.939 0.408 -3.711
H 2.405 1.074 -1.905
H 1.912 2.576 0.383
H 1.572 1.447 1.704
H 2.945 1.171 0.622
H -2.455 0.852 0.402
H -3.067 -0.792 0.156
H -2.730 -0.221 1.786
H 0.288 -2.410 0.871
H -1.423 -2.795 0.564

Saddle point (Å), 143 kJ/mol above the start
C 0.102 1.005 -2.117
C 1.390 0.912 -1.549
C 1.210 0.722 -0.179
C 2.117 1.022 0.973
C -0.088 0.242 -0.142
C -0.966 -0.641 0.312
C -2.432 -0.598 -0.004
C -0.483 -1.779 1.153
Cl -1.057 -1.635 2.859
H -0.570 1.766 -1.754
H -0.121 0.625 -3.110
H 2.320 0.837 -2.100
H 2.209 2.096 1.136
H 1.752 0.566 1.890
H 3.114 0.635 0.767
H -2.673 0.264 -0.620
H -2.738 -1.502 -0.536
H -3.019 -0.545 0.915
H 0.600 -1.817 1.198
H -0.872 -2.732 0.802

Product (Å), -33 kJ/mol from the start
C -0.198 1.249 -1.569
C 1.224 1.620 -1.174
C 1.295 0.720 -0.168
C 2.340 0.366 0.829
C -0.077 0.243 -0.419
C -0.918 -0.656 0.104
C -2.318 -0.837 -0.397
C -0.491 -1.524 1.237
Cl -1.291 -1.032 2.780
H -0.949 2.025 -1.423
H -0.318 0.805 -2.557
H 1.918 2.351 -1.559
H 3.202 1.022 0.728
H 1.951 0.457 1.843
H 2.678 -0.663 0.697
H -2.546 -0.134 -1.193
H -2.466 -1.850 -0.779
H -3.032 -0.688 0.413
H 0.575 -1.473 1.422
H -0.786 -2.560 1.081

Changing bonds at start, saddle and product (Å; atoms numbered as listed): C1-C5 2.97, 2.13, 1.53


C=C1C[C@H](O)[C@]1(Cl)CC → CC/C(Cl)=C(\C)CC=O

Start (Å)
C -1.905 -0.923 0.076
C -0.745 -0.725 -0.536
C 0.149 -1.606 -1.386
C 1.343 -0.736 -0.924
O 2.092 -1.305 0.122
C 0.323 0.355 -0.453
Cl 0.101 1.507 -1.825
C 0.610 1.110 0.824
C -0.468 2.097 1.247
H -2.449 -1.848 -0.064
H -2.347 -0.177 0.719
H -0.051 -1.498 -2.451
H 0.209 -2.663 -1.130
H 2.052 -0.405 -1.676
H 1.495 -1.782 0.704
H 1.561 1.629 0.693
H 0.765 0.369 1.610
H -1.413 1.596 1.448
H -0.166 2.609 2.160
H -0.639 2.845 0.478

Saddle point (Å), 185 kJ/mol above the start
C -0.742 -1.340 0.717
C -0.430 -0.666 -0.468
C 0.167 -1.514 -1.568
C 1.498 -1.236 -0.907
O 1.768 -1.855 0.191
C 0.202 0.592 -0.488
Cl 0.433 1.431 -2.009
C 0.275 1.494 0.701
C -1.018 2.279 0.926
H -1.238 -2.297 0.616
H -0.966 -0.780 1.613
H 0.087 -1.103 -2.566
H -0.131 -2.558 -1.529
H 2.269 -0.636 -1.370
H 0.762 -1.852 0.701
H 1.108 2.182 0.564
H 0.500 0.879 1.575
H -1.857 1.603 1.083
H -0.928 2.925 1.797
H -1.241 2.901 0.059

Product (Å), -70 kJ/mol from the start
C -0.196 -1.342 1.073
C 0.148 -0.609 -0.193
C 0.576 -1.514 -1.322
C 2.058 -1.762 -1.168
O 2.533 -2.802 -0.784
C 0.130 0.726 -0.297
Cl 0.551 1.482 -1.820
C -0.259 1.733 0.742
C -1.634 2.342 0.475
H -1.099 -1.935 0.920
H -0.360 -0.687 1.922
H 0.388 -1.051 -2.288
H 0.057 -2.470 -1.258
H 2.701 -0.892 -1.389
H 0.604 -2.040 1.322
H 0.496 2.520 0.756
H -0.247 1.263 1.723
H -2.403 1.572 0.494
H -1.875 3.087 1.230
H -1.659 2.823 -0.500

Bond lengths, start to saddle to product (Å; atoms in order): C4-C6 1.57, 2.28, 3.27; O5-H15 0.96, 1.13, 2.96; C1-H15 3.56, 1.59, 1.09